Computed reactions, easiest found (gas phase, no zero-point energy; products apart; closed-shell steps only)

# C/N=N/CCO
1. C=NNC.C=O; barrier 147 ± 2 kJ/mol, ΔE 93 ± 2 kJ/mol  (loss of formaldehyde)

---

# C#CC1=C(C)CC(C)=C1C
1. C#CC1=C(C)C(C)C=C1C; barrier 138 ± 2 kJ/mol, ΔE 7 ± 2 kJ/mol  ([1,5] hydrogen shift)
2. C#CC1=C(C)C(=C)CC1C; barrier 325 ± 2 kJ/mol, ΔE 9 ± 2 kJ/mol  ([1,5] hydrogen shift)

---

# COc1ccc(C(N)(C#N)CSC)cc1
1. COc1ccccc1.CSCC(=N)C#N; barrier 434 ± 4 kJ/mol, ΔE 88 ± 4 kJ/mol

---

# C#CC(N)CF
1. C#CC(=C)N.F; barrier 265 ± 2 kJ/mol, ΔE 23 ± 2 kJ/mol  (loss of hydrogen fluoride)
2. FCC1[C-]=C[NH2+]1; barrier 269 ± 2 kJ/mol, ΔE 258 ± 2 kJ/mol  (ring closure (ring of 4))
3. C#C/C=C/F.N; barrier 306 ± 2 kJ/mol, ΔE 54 ± 2 kJ/mol  (loss of ammonia)
4. C#C/C=C\F.N; barrier 309 ± 2 kJ/mol, ΔE 55 ± 2 kJ/mol  (loss of ammonia)
5. C#CCC(N)F; barrier 310 ± 2 kJ/mol, ΔE -42 ± 2 kJ/mol
6. C#CC=N.CF; barrier 324 ± 9 kJ/mol, ΔE 89 ± 2 kJ/mol  (loss of fluoromethane)
7. C=C1NC1CF; barrier 385 ± 2 kJ/mol, ΔE 21 ± 2 kJ/mol

---

# N#CC(N)(F)CS
1. F.N#CC(=N)CS; barrier 209 ± 2 kJ/mol, ΔE 58 ± 2 kJ/mol  (loss of hydrogen fluoride)
2. F.N#C/C(N)=C\S; barrier 220 ± 2 kJ/mol, ΔE 55 ± 2 kJ/mol  (loss of hydrogen fluoride)
3. NC1(F)[C]NSC1; barrier 262 ± 2 kJ/mol, ΔE 164 ± 2 kJ/mol
4. C=S.N=C=C(N)F; barrier 275 ± 2 kJ/mol, ΔE 275 ± 2 kJ/mol
5. N=C1SCC1(N)F; barrier 304 ± 2 kJ/mol, ΔE 21 ± 2 kJ/mol
6. CS.N#CC(=N)F; barrier 452 ± 2 kJ/mol, ΔE 104 ± 2 kJ/mol  (loss of methanethiol)
7. C=S.N#CC(N)F; barrier 460 ± 2 kJ/mol, ΔE 131 ± 2 kJ/mol

---

# N#CC(N)(CCCl)c1ccc(N)cc1
1. N.N#C/C(=C\CCl)c1ccc(N)cc1; barrier 287 ± 4 kJ/mol, ΔE 45 ± 4 kJ/mol  (loss of ammonia)
2. N#CC(N)(CCCl)C1=CCC(=N)C=C1; barrier 363 ± 4 kJ/mol, ΔE 112 ± 4 kJ/mol  ([1,3] hydrogen shift)

---

# CC#CCC(N)(C#N)CF
1. C=C=C(C)N=C=C(N)CF; barrier 220 ± 3 kJ/mol, ΔE 138 ± 3 kJ/mol  ([3,3] sigmatropic shift)
2. C=C=CC.N#C/C(N)=C\F; barrier 280 ± 3 kJ/mol, ΔE 122 ± 3 kJ/mol

---

# C1C[C@H]2O[C@@H]1NS2
1. [S-]NC1CCC=[O+]1; barrier 220 ± 9 kJ/mol, ΔE 197 ± 9 kJ/mol  (ring opening)
2. NSC1CC=CO1; barrier 274 ± 2 kJ/mol, ΔE 43 ± 2 kJ/mol
3. CCC1OC=NS1; barrier 395 ± 2 kJ/mol, ΔE -9 ± 2 kJ/mol
4. C1O[C@@H]2C[C@H]1NS2; barrier 413 ± 2 kJ/mol, ΔE 31 ± 2 kJ/mol